Easiest computed reactions found for C=NCO, by partner (gas phase, no zero-point energy; relative to separate molecules; from a machine-learned potential)

barrier and reaction energy in kcal/mol
methylenetrimethylphosphorane → C=NCOP(C)(C)(C)C   -1.8 ± 0.6   -22.2 ± 0.6
formonitrile oxide → OCN1C=NOC1   10.6 ± 0.5   -41.3 ± 0.5
phosphaethene → CPC/N=C/O   12.3 ± 0.4   -43.0 ± 0.4
2-methoxybutadiene → C=C(CCC/N=C/O)OC   27.4 ± 0.7   -37.2 ± 0.7
isoprene → CC1=CCCN(CO)C1   27.8 ± 0.7   -36.6 ± 0.6
pyrrole → OCNCC1C=CN=C1   29.8 ± 0.7   -3.7 ± 0.6
hydrogen fluoride → OCNCF   30.1 ± 0.4   -18.8 ± 0.3
methanol → COCNCO   42.3 ± 0.4   -18.2 ± 0.4
water → OCNCO   45.7 ± 0.3   -13.3 ± 0.3